Calculated reaction energies (gas phase, electronic energies; reactants and products apart; closed-shell steps only)

reactant: C/C=C/CC=O.C=C(S)C(C)O
product: C[C@@H](CCC=O)CC(=S)[C@H](C)O
reaction energy: -22.5 ± 0.8 kcal/mol

---

reactant: CC(ON)/C(N)=N\O
product: C[C@@H]1ON[C@]1(N)NO
reaction energy: +16.9 ± 0.6 kcal/mol

reactant: CC(ON)/C(N)=N\O
product: C.NO/C=C(\N)N=O
reaction energy: +30.9 ± 0.6 kcal/mol

reactant: CC(ON)/C(N)=N\O
product: C.NO/C=C(/N)N=O
reaction energy: +38.6 ± 0.6 kcal/mol

reactant: CC(ON)/C(N)=N\O
product: C[C@@H](ON)[C@@H](N)N=O
reaction energy: +20.2 ± 0.6 kcal/mol

---

reactant: C#CN1CC1=C.CP1=CC=1[SiH3]
product: C=C1CN1C(=C)C1C(=[SiH2])P1C
reaction energy: -38.8 ± 0.8 kcal/mol

reactant: C#CN1CC1=C.CP1=CC=1[SiH3]
product: C#CN(CC=C)[SiH2]C1=P(C)=C1
reaction energy: -67.3 ± 0.8 kcal/mol

reactant: C#CN1CC1=C.CP1=CC=1[SiH3]
product: C=C1CN1/C=C/[SiH2]C1=P(C)=C1
reaction energy: -54.3 ± 0.8 kcal/mol

---

reactant: O=NC(Br)=C=C(Br)CS
product: SCc1onc(Br)c1Br
reaction energy: -55.6 ± 0.6 kcal/mol

reactant: O=NC(Br)=C=C(Br)CS
product: O=N/C(Br)=C/C1(Br)CS1
reaction energy: -15.1 ± 0.6 kcal/mol

reactant: O=NC(Br)=C=C(Br)CS
product: O=[N+]=C(Br)/C=C(\Br)C[S-]
reaction energy: +9.0 ± 2.1 kcal/mol

reactant: O=NC(Br)=C=C(Br)CS
product: SCC#C/C(Br)=N\OBr
reaction energy: +21.4 ± 0.6 kcal/mol

---

reactant: C=CC/N=C(/N)[O-]
product: C=CCNC(=N)[O-]
reaction energy: +1.4 ± 0.5 kcal/mol

---

reactant: C/C(F)=C(/Cl)O/C=N\N
product: C[C@@H](F)[C@@]1(Cl)O[C@H]1N=N
reaction energy: +11.0 ± 0.6 kcal/mol